Calculated reactions, lowest barriers found (electronic energies, gas phase; reactants and products apart; closed-shell steps only; machine-learned potential, ±0.7 kcal/mol)

Reactant: C/N=N\C(=O)C(=O)C=N
Product: C=N/N=C(\O)C(=O)C=N
Barrier: 30.9 kcal/mol
Reaction energy: -16.6 kcal/mol

Reactant: C/N=N\C(=O)C(=O)C=N
Product: CN(N=C=O)NC=C=O
Barrier: 38.7 kcal/mol
Reaction energy: 13.1 kcal/mol

Reactant: C/N=N\C(=O)C(=O)C=N
Product: C=[NH+]/N=C(\[O-])C(=O)C=N
Barrier: 54.4 kcal/mol
Reaction energy: -11.3 kcal/mol

Reactant: C/N=N\C(=O)C(=O)C=N
Product: C=NN=C=O.N=CC=O
Barrier: 54.5 kcal/mol
Reaction energy: -0.1 kcal/mol

Reactant: CN(C)N1C[C@@H](O)C2=NC[C@@H]21
Product: C=NC1=CN(N(C)C)CC1O
Barrier: 20.1 kcal/mol
Reaction energy: -24.0 kcal/mol

Reactant: CN(C)N1C[C@@H](O)C2=NC[C@@H]21
Product: CN(C)N(CC=O)C1C=NC1
Barrier: 84.4 kcal/mol
Reaction energy: -2.2 kcal/mol

Reactant: CN(C)N1C[C@@H](O)C2=NC[C@@H]21
Product: CN(C)N(C)C1CN=C1C=O
Barrier: 87.5 kcal/mol
Reaction energy: -6.9 kcal/mol

Reactant: C=CC(F)(F)F.CC1(O)O[SiH2]1
Product: C[C@@H]([Si@@H]1O[C@@]1(C)O)C(F)(F)F
Barrier: 28.4 kcal/mol
Reaction energy: -35.4 kcal/mol

Reactant: C=CC(F)(F)F.CC1(O)O[SiH2]1
Product: CC1(OCCC(F)(F)F)O[SiH2]1
Barrier: 48.8 kcal/mol
Reaction energy: -17.4 kcal/mol

Reactant: C=C(N)C1=CCCC1
Product: CC(=N)C1=CCCC1
Barrier: 64.2 kcal/mol
Reaction energy: -3.6 kcal/mol

Reactant: C=C(N)C1=CCCC1
Product: C/C(N)=C1\C=CCC1
Barrier: 80.5 kcal/mol
Reaction energy: -1.9 kcal/mol

Reactant: C=C(N)C1=CCCC1
Product: C=C=C1C=CCC1.N
Barrier: 91.5 kcal/mol
Reaction energy: 32.4 kcal/mol